Calculated barriers (gas phase, electronic energies; closed-shell steps only; ±3 kJ/mol)

From CCCC/C(C)=C/N(C)C
- CCCC[C@H]1C[C@@H]1N(C)C: Ea = 317 kJ/mol